Addition, calculated reaction energy (gas phase, electronic energies; relative to separate molecules; closed-shell steps only; ±4 kJ/mol)

(reaction energy; kJ/mol)
CC(=O)N1SS1.FC1=CC1S>>C[C@@](O)(S[C@@H]1C=C1F)N1SS1  -33
C=C(CF)[C-]1C2O[S+]12.C=C1CON1S>>C=C1CON1SCC(CF)[C-]1C2O[S+]12  -99
C=NC(O)O.O=C1C=C(Cl)C1>>O=C1C=C(Cl)C1CNC(O)O  -99
CCPC(C)=O.O=Cc1ccco1>>C=C(O[C@@H]1C=CO[C@H]1C=O)PCC  75
BrC1C=CC1.CO/N=C(\C)Br>>C=C(Br)N(OC)[C@@H]1CC[C@H]1Br  -61
CN=C1CC1.O=C1C(=O)N1P>>C=NC1(OC2C(=O)N2P)CC1  -64
CSSC#CBr.FC1=CONC1>>CSS/C(=C\Br)C1ONC=C1F  -197
C=CC(F)NO.OCNOCF>>OCN(CCC(F)NO)OCF  -91
NCSC#CF.OC#CC=S>>NCS/C(=C/F)SC=C=C=O  -291
C=C(F)CBr.O=C1OCCS1>>OC1(C/C(F)=C/Br)OCCS1  9
C#CNCC=C.NC(O)C(F)=S>>C=CCN/C=C/OC(N)C(F)=S  -134
C=C([SiH3])C=S.OCOCS>>OCOC(S)C/C([SiH3])=C\S  -95
C=C(F)BNO.CCCP(C)O>>CCCP(C)OCC(F)BNO  -33
CC1=C(F)C=CO1.CC1CC2=NNN=C21>>C[C@@H]1CC2=NN([C@@H]3C=C(F)[C@@H](C)O3)N=C21  -33
CC(=O)NCF.N=CCC(O)F>>C[C@@](O)(N/C=C/[C@H](O)F)NCF  13
C=C/C(O)=C/O.NC1(C=O)C=N1>>C=C[C@@](O)(C=O)[C@@H](O)[C@@]1(N)C=N1  -75
Cc1cccp1C.FC1CN1S>>CP1CC=C[C@@]1(C)SN1C[C@@H]1F  -84
C=NC(=N)Cl.CC(N)/C=C/S>>C=N[C@@H](Cl)N[C@H](S)/C=C(/C)N  -90